Computed activation energies (gas phase, no zero-point energy; closed-shell steps only; ±0.6 kcal/mol)

reaction, barrier (kcal/mol)
CNC#CC(F)C#CBr -> CN=C=C1/C(=C/Br)C1F | 45.1
CNC#CC(F)C#CBr -> CNC(F)=C=CC#CBr | 48.6
CNC#CC(F)C#CBr -> CN=C=C=CC#CBr.F | 54.4
CNC#CC(F)C#CBr -> CN[C]/C=C(/F)C#CBr | 63.1
CNC#CC(F)C#CBr -> C#CBr.CN=C=C=CF | 70.0
CNC#CC(F)C#CBr -> CNC#CC(F)=C=CBr | 80.3
CCC(Br)(CCN)OC -> CCC(CN)(CBr)OC | 55.5
CCC(Br)(CCN)OC -> CC/C(=C/C[NH3+])OC.[Br-] | 57.1
CCC(Br)(CCN)OC -> CBr.CCC(=O)CCN | 65.8
CCC(Br)(CCN)OC -> C=CC(Br)(CC)OC.N | 68.8
CCC(Br)(CCN)OC -> CCC(=O)CC[NH2+]C.[Br-] | 69.6
CCC(Br)(CCN)OC -> CC/C(Br)=C\CN.CO | 75.5
CCC(Br)(CCN)OC -> C/C=C(\Br)CCN.CO | 78.5
CCC(Br)(CCN)OC -> C/C=C(/Br)CCN.CO | 78.6